Calculated reactions, lowest barriers found (electronic energies, gas phase; relative to separate molecules; ±1.7 kJ/mol)

C=CC(=C)C.c1ccoc1

| product | barrier (kJ/mol) | reaction energy (kJ/mol) | kind |
|---|---|---|---|
| C=C(C)[C@H]1C[C@H]2C=C[C@@H]1O2 | 101 | -34 | [4+2] cycloaddition |
| C=C[C@]1(C)C[C@@H]2C=C[C@H]1O2 | 107 | -32 | [4+2] cycloaddition |
| C=CC(=C)CC1C=COC1 | 196 | -15 | addition |
| C=C(C)C(=C)C1C=CCO1 | 246 | -13 | addition |
| C/C=C(\C)Cc1ccoc1 | 317 | -96 | addition |